[R]C=C with hydroxylamine (addition): calculated barriers against R (electronic energies, gas phase; relative to separate molecules; closed-shell steps only; lowest routes found)

R = mercapto: C=CS.NO → NOCCS

| R | barrier (kJ/mol) | reaction energy (kJ/mol) |
|---|---|---|
| hydroxymethyl | 224 ± 2 | -71 ± 2 |
| 4-chlorophenyl | 222 ± 3 | -60 ± 3 |
| 4-pyridyl | 215 ± 3 | -62 ± 3 |
| 4-methylphenyl | 228 ± 3 | -60 ± 3 |
| silyl | 208 ± 1 | -72 ± 2 |
| mercapto | 226 ± 1 | -69 ± 1 |
| H | 222 ± 1 | -79 ± 1 |